Calculated relative energies of isomers, kcal/mol (gas phase, electronic energies; best shapes found; ±0.5 kcal/mol)

C[Si]1(N)CCCC1  0.0
CCCC[Si](C)=N  40.7
CCC/C=[Si](/C)N  42.2
C=[Si](N)CCCC  42.6
C[Si]1([NH3+])[CH-]CCC1  60.7